[R]C=CCl (loss of hydrogen chloride): computed barriers for 15 substituents R (gas phase, electronic energies; products apart; closed-shell steps only; lowest routes found; ±0.4 kcal/mol)

R = bromo: Cl/C=C/Br → C#CBr.Cl

| R | barrier (kcal/mol) | reaction energy (kcal/mol) |
|---|---|---|
| trimethylsilyl | 65.4 | 23.1 |
| dimethylphosphino | 71.0 | 27.4 |
| dihydroxyboryl | 74.0 | 25.1 |
| isopropyl | 74.4 | 29.1 |
| ethyl | 74.5 | 28.9 |
| cyclopropyl | 74.8 | 28.6 |
| aminomethyl | 75.4 | 29.6 |
| methoxymethyl | 76.5 | 30.9 |
| mercapto | 77.8 | 30.8 |
| vinyl | 77.9 | 31.5 |
| methylsulfinyl | 80.3 | 36.4 |
| carbamoyl | 81.6 | 34.4 |
| bromo | 84.1 | 35.8 |
| hydroxy | 84.9 | 37.6 |
| methoxy | 85.5 | 38.3 |